[1,4] hydrogen shift: 6 computed examples (gas phase, no zero-point energy; closed-shell steps only)

(barrier, reaction energy; kJ/mol)
C=C/C(N)=C(/C)N>>C=C[C-]([NH3+])C(=C)N  207 ± 2  187 ± 2
CCC(=S)C(N)N=O>>C/C=C(/[S-])C(N)[NH+]=O  188 ± 3  92 ± 9
CN=C=C=C(C)CCl>>C=N[C]/C=C(\C)CCl  226 ± 3  24 ± 2
CC1PN/C1=C/C=O>>CC1P=[NH+][C-]1CC=O  263 ± 2  95 ± 2
CP(=O)(N/C=C/[O-])p1[n+]#cn(Cl)c1=O>>C=P([O-])(/[NH+]=C\C=O)p1[nH+][c-]n(Cl)c1=O  141 ± 4  22 ± 4
CC#CC(=N)NO>>CC#C/C(N)=[NH+]/[O-]  52 ± 2  0 ± 2